Isomers by computed energy, kcal/mol (gas phase, no zero-point energy; best shapes found; machine-learned potential)

| isomer | energy |
|---|---|
| O[C@H]1[C@H](Br)C[SiH2][C@H]1O | 0.0 |
| C=C(Br)C([SiH3])C(O)O | 16.9 ± 0.6 |
| C[C@]1(Br)[SiH2][C@@H](O)[C@H]1O | 19.4 ± 0.6 |
| C[C@]1(Br)O[C@H]([SiH3])[C@H]1O | 26.2 ± 0.6 |
| C=C(Br)[C@H](O)[C@H](O)[SiH3] | 27.8 ± 0.6 |
| C[C@@]1(Br)O[C@H]([SiH3])[C@H]1O | 29.9 ± 0.6 |
| C[C@]1(Br)O[C@@H]1[C@H](O)[SiH3] | 35.1 ± 0.6 |

---

| isomer | energy |
|---|---|
| O=BCC=C=C=O | 0.0 |
| CC(B=O)=C=C=O | 0.7 ± 0.5 |
| C=C1B(O)C1=C=O | 14.9 ± 0.5 |
| O=C=C=C1CB1O | 41.8 ± 0.5 |
| O=C1C#CCB1O | 44.3 ± 0.5 |

---

| isomer | energy |
|---|---|
| CCC(O)CC(N)=S | 0.0 |
| CCC(O)/C=C(\N)S | 17.0 ± 0.6 |
| CCC(O)/C=C(\[NH3+])[S-] | 35.1 ± 0.6 |

---

| isomer | energy |
|---|---|
| C=C1NN(SC)C=C1N | 0.0 |
| C=C([NH-])C(=[NH2+])/C=N/SC | 10.2 ± 2.1 |
| CS/N=C/C(N)=C1/CN1 | 15.8 ± 0.6 |

---

| isomer | energy |
|---|---|
| CC(=O)/C(N)=N\C(C)=C=N[SiH3] | 0.0 |
| C=C(OC)C1(N)N=C1/C=N/[SiH3] | 42.0 ± 0.8 |
| CO/C(C)=C(/N)N=C=C=N[SiH3] | 50.0 ± 0.8 |

---

| isomer | energy |
|---|---|
| CC[C@]1(Br)C(=N)CC[C@@H]1C | 0.0 |
| CC[C@]1(C(=N)Br)CC[C@@H]1C | 18.3 ± 0.7 |
| C=CCC/C(CC)=C(/N)Br | 26.3 ± 0.7 |

---

| isomer | energy |
|---|---|
| C1=CCCSC=C1 | 0.0 |
| S=C/C=C/C1CC1 | 20.9 ± 0.5 |
| C1=CC(C2CC2)S1 | 27.4 ± 0.5 |
| S/C=C\C=C1CC1 | 33.5 ± 0.5 |
| SC=C=CC1CC1 | 39.2 ± 0.5 |
| S/C=C\C1[C@H]2C[C@H]12 | 45.2 ± 0.5 |
| S/C=C/C1[C@H]2C[C@H]12 | 45.9 ± 0.5 |

---

| isomer | energy |
|---|---|
| C#CS/C=C\C=O | 0.0 |
| C#CC(O)C=C=S | 12.8 ± 0.5 |
| O/C=C1\C=[C-][S+]=C1 | 14.9 ± 0.5 |
| C#CSC=C=CO | 24.9 ± 0.5 |

---

| isomer | energy |
|---|---|
| CC(C=O)(CBr)O[SiH2]O | 0.0 |
| O[SiH2]O[C@]1(CBr)C[C@@H]1O | 18.3 ± 0.6 |
| OCC[C-](CBr)/[O+]=[SiH]\O | 57.4 ± 0.6 |

---

| isomer | energy |
|---|---|
| C[C@H]1PC[C@@]2(C)C=CC=C2S1 | 0.0 |
| C#CCC1=C(C)CPC(C)S1 | 35.2 ± 0.8 |
| C#CC/C(S)=C(\C)[C@H]1P[C@H]1C | 54.1 ± 0.8 |